Easiest reactions found, calculated (gas phase, no zero-point energy; relative to separate molecules; ±0.6 kcal/mol)

C=[O+][O-].C[Si](C)(C)Cl
1. C[Si](C)(C)OOCCl; activation energy 5.8 kcal/mol, reaction energy -44.2 kcal/mol
2. C[Si](C)(Cl)CCOO; activation energy 19.4 kcal/mol, reaction energy -50.2 kcal/mol